Calculated relative energies of isomers, kcal/mol (electronic energies, gas phase; best shapes found; machine-learned potential)

ClC1C=NC12C=C2  0.0
Cl/N=C/C=C1C=C1  11.3 ± 0.5
Cl[C@H]1[C@H]2N1C21C=C1  28.3 ± 0.5
ClN1C=CC12C=C2  28.6 ± 0.5

C=CC/C(=N/O)c1ccc(Cl)cc1  0.0
C=C1C/C(=N/O)C2=CCC(Cl)=CC12  13.8 ± 0.9
C[C@H]1C[C@]1(N=O)c1ccc(Cl)cc1  17.8 ± 0.9
C=CC/C(N=O)=C1\C=CC(Cl)=CC1  40.8 ± 2.2
C=CCC1C=C(Cl)C=CC1=C=NO  46.6 ± 0.9

CS[C@]12CN[C@H](C1)NN2  0.0
CSC1(NN)CC=NC1  2.9 ± 0.6
C=CNC/C(=N/N)SC  8.7 ± 0.6

CCSN(C)CC(=O)O  0.0
CCSN(C)C=C(O)O  25.4 ± 0.6
CC[SH+]N(C)/C=C(\[O-])O  58.6 ± 0.6

CCC(=O)C1=C(C)CCC1  0.0
C=CC(C)C(=C)C(=O)CC  20.9 ± 0.4
C=C[C@H]1C[C@]1(C)C(=O)CC  24.5 ± 0.4
C=C=C(CC)OC/C=C/C  55.9 ± 0.4

C=C1C=COP=C1C=O  0.0
C=C1C=COPC1=C=O  5.3 ± 0.6
CC12C=COP1C2=C=O  9.6 ± 0.6
O=C1CC2=C1POC=C2  12.5 ± 0.6
C=C1C(=P)C(=O)C1C=O  34.7 ± 0.6